Computed reactions, easiest found (gas phase, electronic energies; products apart, ions in contact; closed-shell steps only; machine-learned potential)

reaction, barrier, reaction energy (kJ/mol)
CC(C)C(=O)C(C)N >> C=CC(=O)C(C)C.N  283 ± 2  +69 ± 2
CC(C)C(=O)C(C)N >> C/C(N)=C(\O)C(C)C  310 ± 2  +48 ± 2
FC1=C(CS)C=NC1 >> FC1C=NC=C1CS  150 ± 2  +31 ± 2
FC1=C(CS)C=NC1 >> Fc1c[nH]cc1CS  156 ± 2  -47 ± 2
FC1=C(CS)C=NC1 >> F[C@@H]1CN=C[C@]12CS2  251 ± 9  -4 ± 2
FC1=C(CS)C=NC1 >> C=C1C=NC=C1F.S  264 ± 2  +94 ± 2
FC1=C(CS)C=NC1 >> FC12CNC=C1CS2  322 ± 2  +66 ± 2
CC(C)(O)C(C)(N)C(=S)C=S >> C/C(N)=C(/S)C=S.CC(C)=O  78 ± 3  -27 ± 3
CC(C)(O)C(C)(N)C(=S)C=S >> CC1(C)O[C@@H](S)C(=S)[C@@]1(C)N  101 ± 3  -60 ± 3
CC(C)(O)C(C)(N)C(=S)C=S >> C=C(C)C(C)(N)C(=S)C=S.O  297 ± 3  +70 ± 3
CC1(C)N[C@@H]2[C@H](N)[C@@H]21 >> CC1(C)C=CC(N)N1  155 ± 2  -136 ± 2
CC1(C)N[C@@H]2[C@H](N)[C@@H]21 >> CC1(C)C=CC=N1.N  263 ± 2  -115 ± 2
CC1(C)N[C@@H]2[C@H](N)[C@@H]21 >> CC1(C)NCC2[NH2+][C-]21  287 ± 2  +126 ± 2
CN[C@@H](CCO)[C@H](N)Br >> CNC(C=[NH2+])CCO.[Br-]  106 ± 3  +82 ± 3
CN[C@@H](CCO)[C@H](N)Br >> C[NH2+][C@@H]1[C@@H](N)[C@H]1CO.[Br-]  297 ± 3  +91 ± 3
CN[C@@H](CCO)[C@H](N)Br >> C=C[C@H](NC)[C@H](N)Br.O  321 ± 3  +54 ± 3
CN[C@@H](CCO)[C@H](N)Br >> CN[C-](CCO)C([NH3+])Br  361 ± 3  +360 ± 3
CN[C@@H](CCO)[C@H](N)Br >> C=C(NC)C(N)Br.CO  384 ± 3  +93 ± 3
C/C=C/C1=C(N)CNN1 >> CC/C=C1/NNCC1=N  139 ± 3  +5 ± 3
C/C=C/C1=C(N)CNN1 >> C/C=C/C(=N)C1(N)CN1  200 ± 9  -12 ± 3
O=NCC(=S)C1CN1 >> N=C/C=C(\S)CN=O  190 ± 9  -57 ± 2
O=NCC(=S)C1CN1 >> S[C@@]1([C@H]2CN2)C=NO1  206 ± 2  +4 ± 2
O=NCC(=S)C1CN1 >> O=N/C=C(\S)C1CN1  210 ± 2  -11 ± 2
O=NCC(=S)C1CN1 >> O=[NH+]/C=C(\[S-])C1CN1  213 ± 2  -59 ± 2
O=NCC(=S)C1CN1 >> O/N=C\C(=S)C1CN1  244 ± 2  -66 ± 2
O=NCC(=S)C1CN1 >> C/N=C/C(=S)CN=O  292 ± 3  -44 ± 2
C=C(C)C[C@@](N)(S)[C@@H](C)Cl >> C=C(C)C[C@@]([NH3+])([S-])[C@@H](C)Cl  113 ± 3  +51 ± 3
C=C(C)C[C@@](N)(S)[C@@H](C)Cl >> C=C(C)C.CC(Cl)C(N)=S  159 ± 3  +8 ± 3
C=C(C)C[C@@](N)(S)[C@@H](C)Cl >> C[C@@H](Cl)[C@@]1(N)CC(C)(C)S1  197 ± 3  -34 ± 3
C=C(C)C[C@@](N)(S)[C@@H](C)Cl >> C=CC(N)(S)CC(=C)C.Cl  220 ± 3  +92 ± 3
C=C(C)C[C@@](N)(S)[C@@H](C)Cl >> C[C@H]1CS[C@@](N)([C@@H](C)Cl)C1  263 ± 9  -79 ± 3
C=C(C)C[C@@](N)(S)[C@@H](C)Cl >> C=C(C)CC(N)=S.CCCl  299 ± 3  +11 ± 3
C=C(C)C[C@@](N)(S)[C@@H](C)Cl >> CC1(C)C[C@@H](Cl)[C@](N)(S)C1  379 ± 3  -71 ± 3